CC(=O)NCN=C=S with 14 partners: lowest computed barriers found (electronic energies, gas phase; relative to separate molecules; products in contact; closed-shell steps only)

| partner | products | barrier (kcal/mol) | reaction energy (kcal/mol) |
|---|---|---|---|
| imidazole | CC(=O)N/C=N/C(=S)C1CN=CN1 | 41.3 ± 0.9 | -0.2 ± 0.9 |
| methanethiol | CSC(C)(O)NCN=C=S | 37.2 ± 0.7 | 5.0 ± 0.7 |
| nitrone | CC(=O)NC/N=C1\OCN(C)S1 | 38.8 ± 2.2 | -42.6 ± 0.9 |
| dimethylamine | CN(C)C(C)(O)NCN=C=S | 38.6 ± 0.8 | 1.7 ± 0.8 |
| hydroxylamine | CC(O)(NCN=C=S)ON | 38.0 ± 0.7 | 1.4 ± 0.7 |
| methyl azide | CC(=O)NC/N=c1/snnn1C | 24.6 ± 0.8 | -14.4 ± 0.9 |
| water | CC(=O)NCNC(O)=S | 38.9 ± 0.6 | -22.2 ± 0.6 |
| methanol | COC(=S)NCNC(C)=O | 33.1 ± 0.7 | -25.5 ± 0.7 |
| dimethylborane | CB(C)S/C=N/CNC(C)=O | 9.5 ± 0.8 | -31.2 ± 0.8 |
| pyrrole | CC(=O)N/C=N\C(=S)C1CC=CN1 | 38.6 ± 0.9 | 3.1 ± 0.9 |
| 1-methoxybutadiene | CO/C=C/CCN(CN=C=S)C(C)=O | 67.3 ± 1.0 | -15.0 ± 1.0 |
| formic acid | CC(O)(NCN=C=S)OC=O | 13.8 ± 0.8 | 5.4 ± 0.8 |
| N,N-dimethylvinylamine | C/C([O-])=N/CN=C=S.CC=[N+](C)C | 23.9 ± 0.9 | 18.4 ± 0.9 |
| formonitrile oxide | CC(=O)NCn1cnoc1=S | 22.8 ± 0.8 | -55.3 ± 0.8 |